[1,5] hydrogen shift, calculated (gas phase, no zero-point energy; closed-shell steps only; from a machine-learned potential)

(reaction energy; kJ/mol)
C=CC(=C=C=S)C(P)ON | C=C/C(=C\C#[S+])C(P)O[NH-] | +113 ± 9
C=C(OCN)C1=C(N)C1 | C/C(OCN)=C1/CC1=N | -21 ± 3
C/C(S)=C(\CCl)C(N)O | C/C([S-])=C(\CCl)C([NH3+])O | +17 ± 3
OP(F)C1=NC=CSC1 | OP(F)C1=CSCC=N1 | -5 ± 3
C=C=NC(=O)C=C | C#C/N=C(\O)C=C | +45 ± 2
[O-]C1=CC[S+]=C1 | [O-]c1cc[sH+]c1 | +57 ± 9
O=CC(CBr)c1cccs1 | O=C/C(CBr)=C1\C=CCS1 | +32 ± 3
C#C/C(S)=N/C#N | C#CC(=S)N=C=N | +23 ± 2
C=C(S)/N=C/C=C/N | C=C(S)N/C=C\C=N | -10 ± 2
C=C=C=C(O)P | CC#CC(O)=P | -58 ± 2
C=NC(O)(C=S)C(=O)C#CN | C=NC(O)(C=S)C(O)=C=C=N | +28 ± 3
CN(C(=O)CNO)C1=C(O)C1 | C[N+](=C1\CC1O)/C([O-])=C\NO | +100 ± 3
O=CCCCc1ccccc1 | O=CCCCC1=C=CC=CC1 | +317 ± 2
CC1=CCC2COC1=C2P | CC1=C2OC[C@H](C=C1)[C@H]2P | +22 ± 3
NC(=O)C(N)=C(N)N | N=C(N)/C(N)=C(/N)O | +42 ± 2